Lowest calculated barriers found (gas phase, electronic energies; reactants and products apart; closed-shell steps only; machine-learned potential)

reactant: C[C@@H]1CS[C@](O)(S)[C@H]1C
product: C[C@@H]1CSC(=O)[C@H]1C.S
barrier: 38.6 ± 0.7 kcal/mol
reaction energy: -0.1 ± 0.6 kcal/mol

reactant: C[C@@H]1CS[C@](O)(S)[C@H]1C
product: C[C@H](CS)[C@H](C)C(=O)S
barrier: 42.5 ± 0.6 kcal/mol
reaction energy: 2.5 ± 0.6 kcal/mol

reactant: C[C@@H]1CS[C@](O)(S)[C@H]1C
product: C[C@@H]1CSC(=S)[C@H]1C.O
barrier: 43.4 ± 0.6 kcal/mol
reaction energy: 2.5 ± 0.6 kcal/mol

reactant: C[C@@H]1CS[C@](O)(S)[C@H]1C
product: CCC(C)CSC(O)=S
barrier: 80.3 ± 0.6 kcal/mol
reaction energy: 4.5 ± 0.6 kcal/mol

reactant: CSC(C)(N)N=O
product: C/C(N)=N\O.C=S
barrier: 29.7 ± 0.5 kcal/mol
reaction energy: 7.9 ± 0.5 kcal/mol

reactant: CSC(C)(N)N=O
product: C=C(N)SC.N=O
barrier: 48.9 ± 0.5 kcal/mol
reaction energy: 29.6 ± 2.1 kcal/mol

reactant: CSC(C)(N)N=O
product: CC(N)=S.CN=O
barrier: 52.5 ± 0.5 kcal/mol
reaction energy: 8.4 ± 0.5 kcal/mol

reactant: COCC[C@@](O)(F)[C@H](C)F
product: COCCC(=O)C(C)F.F
barrier: 50.2 ± 0.7 kcal/mol
reaction energy: 14.3 ± 0.7 kcal/mol

reactant: COCC[C@@](O)(F)[C@H](C)F
product: CC(F)C(=O)F.CCOC
barrier: 94.6 ± 0.7 kcal/mol
reaction energy: 13.6 ± 0.7 kcal/mol

reactant: CCOC(C)([SiH3])CC=N
product: CCOC1(C)CCN[SiH2]1
barrier: 45.1 ± 0.6 kcal/mol
reaction energy: -31.7 ± 0.6 kcal/mol

reactant: CCOC(C)([SiH3])CC=N
product: C=C([SiH3])OCC.C=CN
barrier: 50.5 ± 0.6 kcal/mol
reaction energy: 18.4 ± 0.6 kcal/mol

reactant: CCOC(C)([SiH3])CC=N
product: CCO[SiH2]C(C)CC=N
barrier: 52.5 ± 0.6 kcal/mol
reaction energy: -41.4 ± 0.6 kcal/mol

reactant: CCOC(C)([SiH3])CC=N
product: C=CN.CCOC(C)=[SiH2]
barrier: 62.1 ± 0.6 kcal/mol
reaction energy: 42.5 ± 0.6 kcal/mol

reactant: CCOC(C)([SiH3])CC=N
product: CC[OH+]C(C)([SiH2-])CC=N
barrier: 64.1 ± 0.7 kcal/mol
reaction energy: 55.3 ± 0.7 kcal/mol

reactant: CCOC(C)([SiH3])CC=N
product: CCOC(C)([SiH3])/C=C/N
barrier: 65.4 ± 0.6 kcal/mol
reaction energy: 1.1 ± 0.6 kcal/mol

reactant: C#C/C=C(N)\C=C\C
product: CC1C=C=CC(N)=C1
barrier: 38.9 ± 0.6 kcal/mol
reaction energy: 15.3 ± 0.6 kcal/mol

reactant: CCN=C=C(C)C(N)(O)CF
product: CCN=C=C(C)C(=O)CF.N
barrier: 38.4 ± 0.8 kcal/mol
reaction energy: 3.7 ± 0.8 kcal/mol

reactant: CCN=C=C(C)C(N)(O)CF
product: C=C.C[C@@H](C#N)[C@@](N)(O)CF
barrier: 41.1 ± 0.8 kcal/mol
reaction energy: -3.1 ± 0.8 kcal/mol

reactant: CCN=C=C(C)C(N)(O)CF
product: CCN=C=C(C)C(=N)CF.O
barrier: 58.5 ± 0.8 kcal/mol
reaction energy: 8.1 ± 0.8 kcal/mol

reactant: CCN=C=C(C)C(N)(O)CF
product: CC/N=C1\N[C@@](O)(CF)[C@@H]1C
barrier: 74.4 ± 0.8 kcal/mol
reaction energy: -10.8 ± 0.8 kcal/mol

reactant: CCN=C=C(C)C(N)(O)CF
product: CCN=C=C(C)C([NH3+])(O)[CH-]F
barrier: 76.8 ± 0.8 kcal/mol
reaction energy: 67.9 ± 0.8 kcal/mol

reactant: CCN=C=C(C)C(N)(O)CF
product: C=C.CC(=C=N)C(N)(O)CF
barrier: 81.0 ± 0.8 kcal/mol
reaction energy: 22.8 ± 0.8 kcal/mol

reactant: C[C@@H](O)[C@@H](Cl)CCP
product: CC(O)/C=C/CP.Cl
barrier: 54.3 ± 0.6 kcal/mol
reaction energy: 19.9 ± 0.6 kcal/mol

reactant: C[C@@H](O)[C@@H](Cl)CCP
product: C[C@H](Cl)[C@H](O)CCP
barrier: 58.8 ± 0.6 kcal/mol
reaction energy: -1.0 ± 0.6 kcal/mol

reactant: C[C@@H](O)[C@@H](Cl)CCP
product: CC(O)/C=C\CP.Cl
barrier: 60.3 ± 0.6 kcal/mol
reaction energy: 20.9 ± 0.6 kcal/mol

reactant: C[C@@H](O)[C@@H](Cl)CCP
product: CC(O)(Cl)CCCP
barrier: 64.2 ± 0.6 kcal/mol
reaction energy: -3.2 ± 0.6 kcal/mol

reactant: C[C@@H](O)[C@@H](Cl)CCP
product: C=CC(Cl)CCP.O
barrier: 73.5 ± 0.6 kcal/mol
reaction energy: 16.6 ± 0.6 kcal/mol

reactant: C[C@@H](O)[C@@H](Cl)CCP
product: C/C=C(\Cl)CCP.O
barrier: 75.0 ± 0.6 kcal/mol
reaction energy: 12.5 ± 0.6 kcal/mol

reactant: C[C@@H](O)[C@@H](Cl)CCP
product: C=C[C@H](Cl)[C@@H](C)O.P
barrier: 75.5 ± 0.6 kcal/mol
reaction energy: 25.0 ± 0.6 kcal/mol

reactant: C[C@@H](O)[C@@H](Cl)CCP
product: C.O=CC(Cl)CCP
barrier: 91.0 ± 0.6 kcal/mol
reaction energy: 14.8 ± 0.6 kcal/mol

reactant: C[C@@H](O)[C@@H](Cl)CCP
product: C=P.C[C@H](Cl)[C@@H](C)O
barrier: 91.2 ± 2.1 kcal/mol
reaction energy: 22.9 ± 0.6 kcal/mol

reactant: C[C@@H](O)[C@@H](Cl)CCP
product: CC=O.PCCCCl
barrier: 95.3 ± 0.6 kcal/mol
reaction energy: 15.9 ± 0.6 kcal/mol

reactant: O=C=C(F)C(=S)CO
product: O=C1SC(CO)=C1F
barrier: 1.9 ± 0.6 kcal/mol
reaction energy: -6.4 ± 0.6 kcal/mol

reactant: O=C=C(F)C(=S)CO
product: O=C/C(F)=C1/SC1O
barrier: 28.4 ± 0.6 kcal/mol
reaction energy: 0.6 ± 0.6 kcal/mol

reactant: O=C=C(F)C(=S)CO
product: O=C1S/C(=C\O)C1F
barrier: 69.5 ± 0.6 kcal/mol
reaction energy: -17.1 ± 0.6 kcal/mol

reactant: C[C@@H]1N[C@@H](OCBr)CCO1
product: C/C=N/C(CCO)OCBr
barrier: 64.3 ± 0.7 kcal/mol
reaction energy: 11.3 ± 0.7 kcal/mol

reactant: C[C@@H]1N[C@@H](OCBr)CCO1
product: C/C=N\C(CCO)OCBr
barrier: 66.4 ± 0.7 kcal/mol
reaction energy: 15.8 ± 0.7 kcal/mol

reactant: C[C@@H]1N[C@@H](OCBr)CCO1
product: C=CNC(CCO)OCBr
barrier: 67.5 ± 0.7 kcal/mol
reaction energy: 17.2 ± 0.7 kcal/mol

reactant: C[C@@H]1N[C@@H](OCBr)CCO1
product: CC(N)OC/C=C/OCBr
barrier: 83.8 ± 0.7 kcal/mol
reaction energy: 22.4 ± 0.7 kcal/mol

reactant: C[C@@H]1N[C@@H](OCBr)CCO1
product: C=COCCC(N)OCBr
barrier: 85.5 ± 0.7 kcal/mol
reaction energy: 19.0 ± 0.7 kcal/mol

reactant: C[C@@H]1N[C@@H](OCBr)CCO1
product: BrCOC1CCOC=N1.C
barrier: 98.2 ± 0.7 kcal/mol
reaction energy: 11.8 ± 0.7 kcal/mol

reactant: C[C@@H]1N[C@@H](OCBr)CCO1
product: CCC(NC(C)=O)OCBr
barrier: 101.7 ± 2.1 kcal/mol
reaction energy: -16.7 ± 0.7 kcal/mol

reactant: CCC/C=C(/CC)SC
product: C.CC/C=C/C(=S)CC
barrier: 67.9 ± 0.6 kcal/mol
reaction energy: 10.8 ± 0.6 kcal/mol

reactant: CCC/C=C(/CC)SC
product: CCCCC1(SC)CC1
barrier: 76.2 ± 2.1 kcal/mol
reaction energy: 6.6 ± 0.6 kcal/mol

reactant: CCC/C=C(/CC)SC
product: CC=C=CCCC.CS
barrier: 80.2 ± 0.7 kcal/mol
reaction energy: 34.9 ± 0.6 kcal/mol

reactant: C=C(F)CNN.O=C1N=NN(F)C(=S)C1=O
product: NN/C=C(/F)CC1(O)C(=O)N=NN(F)C1=S
barrier: 16.7 ± 1.1 kcal/mol
reaction energy: -26.4 ± 1.1 kcal/mol

reactant: C=C(F)CNN.O=C1N=NN(F)C(=S)C1=O
product: N=NN(F)C(=S)C(=O)C(=O)C/C(F)=C/NN
barrier: 39.6 ± 1.1 kcal/mol
reaction energy: -19.0 ± 1.1 kcal/mol

reactant: CN(C)C1COO1
product: C=O.CN(C)C=O
barrier: 24.4 ± 2.1 kcal/mol
reaction energy: -69.2 ± 0.5 kcal/mol